Calculated reaction energies (gas phase, no zero-point energy; relative to separate molecules; machine-learned potential, ±0.6 kcal/mol)

# C=CN(C)C.NC/C=C/CCl

| product | reaction energy (kcal/mol) | kind |
|---|---|---|
| CN(C)CCC(/C=C/N)CCl | -23.0 | addition |
| CC(NC/C=C/CCl)N(C)C | -17.1 | addition |
| CC(/C(=C\CCl)CN)N(C)C | -19.9 | addition |
| C=CN(C)CC(CN)CCCl | -24.0 | addition |

---

# FB(F)F.OCC/C=C\CCl

| product | reaction energy (kcal/mol) | kind |
|---|---|---|
| OCC[C@@H](F)[C@H](CCl)B(F)F | 19.4 |  |

---

# C=CC(=C)OC.CC#C/C=C\CCl

| product | reaction energy (kcal/mol) | kind |
|---|---|---|
| C=C=C(/C=C\CCl)C(C)C(=C)OC | -18.3 | addition |

---

# FC/C=C/CCl.O=CO

| product | reaction energy (kcal/mol) | kind |
|---|---|---|
| O=COC(CCl)CCF | -16.6 | addition |
| O=COC(CF)CCCl | -17.2 | addition |
| OC(O)C(/C=C/Cl)CF | -3.0 | addition |
| OC(O)C(/C=C\F)CCl | -3.6 | addition |
| OC(O)C(/C=C/F)CCl | -1.3 | addition |
| OCOC(/C=C\Cl)CF | 10.6 | addition |
| OCOC(/C=C\F)CCl | 9.6 | addition |